Reactions found by calculation (electronic energies, gas phase; products apart)

NCP(=O)([OH:1])[OH:2] → NCP(=O)([O-:1])[OH2+:2] ([1,3] hydrogen shift): broken O1–H3; formed O2–H3; ΔE = 118 ± 2 kJ/mol, barrier 187 ± 2 kJ/mol

O[P:1](O)(C[NH2:3])=[O:2] → O[P:1]1(O)([OH:2])C[NH:3]1 (rearrangement): broken N3–H4; formed P1–N3, O2–H4; ΔE = 184 ± 2 kJ/mol, barrier 228 ± 2 kJ/mol

N[CH2:1]P(O)(O)=[O:2] → N[CH:1]=P(O)(O)[OH:2] ([1,3] hydrogen shift): broken C1–H3; formed O2–H3; ΔE = 177 ± 2 kJ/mol, barrier 266 ± 2 kJ/mol

O=P(O)([CH2:1][NH2:3])[OH:2] → O=P1(O)[CH2:1][O:2]1.[NH3:3] (loss of ammonia): broken C1–N3, O2–H4; formed C1–O2, N3–H4; ΔE = 196 ± 2 kJ/mol, barrier 283 ± 2 kJ/mol

N[CH2:1][P:2](=O)(O)[OH:3] → N[CH3:1].O=[P:2](O)=[O:3] (loss of methylamine): broken C1–P2, O3–H4; formed C1–H4; ΔE = 178 ± 2 kJ/mol, barrier 290 ± 2 kJ/mol

---

O=C(CC[P:1](O)(O)=[O:2])[OH:3] → O=C1CC[P:1](O)(O)([OH:2])[O:3]1 (rearrangement): broken O3–H4; formed P1–O3, O2–H4; ΔE = 44 ± 3 kJ/mol, barrier 95 ± 3 kJ/mol

OC([CH2:3]CP(O)(=[O:1])[OH:2])=[O:4] → OC(=[CH:3]CP(O)([OH:1])=[O:2])[OH:4] (rearrangement): broken O2–H5, C3–H6; formed O1–H6, O4–H5; ΔE = 84 ± 3 kJ/mol, barrier 164 ± 3 kJ/mol

O=P(O)(CC[C:2](O)=[O:3])[OH:1] → O=P1(O)CC[C:2](O)([OH:3])[O:1]1 (rearrangement): broken O1–H4; formed O1–C2, O3–H4; ΔE = 56 ± 3 kJ/mol, barrier 167 ± 3 kJ/mol

OP(O)([CH2:1]C[C:3](O)=[O:4])=[O:2] → OP1(O)=[CH:1]C[C:3](O)([OH:4])[O:2]1 (rearrangement): broken C1–H5; formed O2–C3, O4–H5; ΔE = 243 ± 3 kJ/mol, barrier 277 ± 3 kJ/mol

O=C(O)C[CH2:1]P(O)(O)=[O:2] → O=C(O)C[CH:1]=P(O)(O)[OH:2] ([1,3] hydrogen shift): broken C1–H3; formed O2–H3; ΔE = 167 ± 3 kJ/mol, barrier 295 ± 3 kJ/mol

O=P(O)(O)C[CH2:1][C:2](=O)[OH:3] → O=P(O)(O)C[CH3:1].O=[C:2]=[O:3] (loss of carbon dioxide): broken C1–C2, O3–H4; formed C1–H4; ΔE = -14 ± 3 kJ/mol, barrier 331 ± 3 kJ/mol

---

O=P(CCl)([OH:1])[OH:2] → O=P(CCl)([OH2+:1])[O-:2] ([1,3] hydrogen shift): broken O2–H3; formed O1–H3; ΔE = 134 ± 2 kJ/mol, barrier 190 ± 2 kJ/mol

O[P:2](O)([CH2:1][Cl:4])=[O:3] → O[P:2]1(O)([Cl:4])[CH2:1][O:3]1 (rearrangement): broken C1–Cl4; formed C1–O3, P2–Cl4; ΔE = 153 ± 2 kJ/mol, barrier 241 ± 2 kJ/mol

OP(O)([CH2:1]Cl)=[O:2] → OP(O)(=[CH:1]Cl)[OH:2] ([1,3] hydrogen shift): broken C1–H3; formed O2–H3; ΔE = 178 ± 2 kJ/mol, barrier 264 ± 2 kJ/mol

O=[P:2](O)([CH2:1]Cl)[OH:3] → Cl[CH3:1].O=[P:2](O)=[O:3] (loss of chloromethane): broken C1–P2, O3–H4; formed C1–H4; ΔE = 159 ± 2 kJ/mol, barrier 287 ± 2 kJ/mol

O=P(O)([CH2:1][Cl:3])[OH:2] → O=P1(O)[CH2:1][O:2]1.[ClH:3] (loss of hydrogen chloride): broken C1–Cl3, O2–H4; formed C1–O2, Cl3–H4; ΔE = 196 ± 2 kJ/mol, barrier 307 ± 2 kJ/mol

---

O[P:1](O)(CCC[OH:3])=[O:2] → O[P:1]1(O)([OH:2])CCC[O:3]1 (rearrangement): broken O3–H4; formed P1–O3, O2–H4; ΔE = 49 ± 2 kJ/mol, barrier 105 ± 2 kJ/mol

O=P(CCCO)([OH:1])[OH:2] → O=P(CCCO)([O-:1])[OH2+:2] ([1,3] hydrogen shift): broken O1–H3; formed O2–H3; ΔE = 115 ± 2 kJ/mol, barrier 194 ± 2 kJ/mol

OC[CH2:3]C[P:1](O)(O)=[O:2] → OC[CH:3]1C[P:1]1(O)(O)[OH:2] (rearrangement): broken C3–H4; formed P1–C3, O2–H4; ΔE = 258 ± 2 kJ/mol, barrier 276 ± 2 kJ/mol

OCC[CH2:1]P(O)(O)=[O:2] → OCC[CH:1]=P(O)(O)[OH:2] ([1,3] hydrogen shift): broken C1–H3; formed O2–H3; ΔE = 183 ± 2 kJ/mol, barrier 308 ± 2 kJ/mol

O[P:1](O)(CC[CH2:3]O)=[O:2] → O[P:1]1(O)([OH:2])CC[CH:3]1O (rearrangement): broken C3–H4; formed P1–C3, O2–H4; ΔE = 195 ± 2 kJ/mol, barrier 325 ± 2 kJ/mol

---

O=P(O)(Cc1scc[cH:2]1)[OH:1] → O=P(O)(CC1=[S+]C=C[CH2:2]1)[O-:1] ([1,5] hydrogen shift): broken O1–H3; formed C2–H3; ΔE = 164 ± 3 kJ/mol, barrier 167 ± 3 kJ/mol

O=P(O)(Cc1cc[cH:2]s1)[OH:1] → O=P(O)(CC1=[S+][CH2:2]C=C1)[O-:1] (hydrogen shift): broken O1–H3; formed C2–H3; ΔE = 149 ± 3 kJ/mol, barrier 219 ± 3 kJ/mol

OP(O)([CH2:1]c1cccs1)=[O:2] → OP(O)(=[CH:1]c1cccs1)[OH:2] ([1,3] hydrogen shift): broken C1–H3; formed O2–H3; ΔE = 163 ± 3 kJ/mol, barrier 259 ± 3 kJ/mol

O=[P:2](O)([CH2:1]c1cccs1)[OH:3] → O=[P:2](O)=[O:3].c1csc([CH3:1])c1 (fragmentation): broken C1–P2, O3–H4; formed C1–H4; ΔE = 174 ± 3 kJ/mol, barrier 285 ± 3 kJ/mol

---

O[P:1](O)(CC[OH:3])=[O:2] → O[P:1]1(O)([OH:2])CC[O:3]1 (rearrangement): broken O3–H4; formed P1–O3, O2–H4; ΔE = 67 ± 2 kJ/mol, barrier 130 ± 2 kJ/mol

OC[CH2:1]P(O)(O)=[O:2] → OC[CH:1]=P(O)(O)[OH:2] ([1,3] hydrogen shift): broken C1–H3; formed O2–H3; ΔE = 167 ± 2 kJ/mol, barrier 270 ± 2 kJ/mol

O=[P:2](O)([CH2:1]CO)[OH:3] → O=[P:2](O)=[O:3].OC[CH3:1] (loss of ethanol): broken C1–P2, O3–H4; formed C1–H4; ΔE = 185 ± 2 kJ/mol, barrier 292 ± 2 kJ/mol

O=[P:2](O)(O)[CH2:1][CH2:3][OH:4] → O=[P:2](O)(O)[OH:4].[CH2:1]=[CH2:3] (loss of ethylene): broken C1–P2, C3–O4; formed P2–O4; ΔE = 8 ± 2 kJ/mol, barrier 298 ± 2 kJ/mol

O[P:1](O)(C[CH2:3]O)=[O:2] → O[P:1]1(O)([OH:2])C[CH:3]1O (rearrangement): broken C3–H4; formed P1–C3, O2–H4; ΔE = 257 ± 2 kJ/mol, barrier 298 ± 2 kJ/mol

---

O=P(CBr)([OH:1])[OH:2] → O=P(CBr)([OH2+:1])[O-:2] ([1,3] hydrogen shift): broken O2–H3; formed O1–H3; ΔE = 135 ± 2 kJ/mol, barrier 190 ± 2 kJ/mol

OP(O)([CH2:1]Br)=[O:2] → OP(O)(=[CH:1]Br)[OH:2] ([1,3] hydrogen shift): broken C1–H3; formed O2–H3; ΔE = 175 ± 2 kJ/mol, barrier 263 ± 2 kJ/mol

O=[P:2](O)([CH2:1][Br:4])[OH:3] → O=[P:2](O)([CH2:1][OH:3])[Br:4] (rearrangement): broken C1–Br4, P2–O3; formed C1–O3, P2–Br4; ΔE = 70 ± 2 kJ/mol, barrier 286 ± 2 kJ/mol

O=[P:2](O)([CH2:1]Br)[OH:3] → Br[CH3:1].O=[P:2](O)=[O:3] (loss of bromomethane): broken C1–P2, O3–H4; formed C1–H4; ΔE = 161 ± 2 kJ/mol, barrier 290 ± 2 kJ/mol

O[P:2](O)([CH2:1][Br:4])=[O:3] → O[P:2]1(O)([Br:4])[CH2:1][O:3]1 (rearrangement): broken C1–Br4; formed C1–O3, P2–Br4; ΔE = 176 ± 2 kJ/mol, barrier 290 ± 2 kJ/mol

O=P(O)([CH2:1][Br:3])[OH:2] → O=P1(O)[CH2:1][O:2]1.[BrH:3] (loss of hydrogen bromide): broken C1–Br3, O2–H4; formed C1–O2, Br3–H4; ΔE = 209 ± 2 kJ/mol, barrier 322 ± 2 kJ/mol

---

CP(=O)([OH:1])[OH:2] → CP(=O)([O-:1])[OH2+:2] ([1,3] hydrogen shift): broken O1–H3; formed O2–H3; ΔE = 135 ± 2 kJ/mol, barrier 187 ± 2 kJ/mol

C[P:1](=O)([OH:2])[OH:3] → C[P:1](=O)=[O:2].[OH2:3] (loss of water): broken P1–O3, O2–H4; formed O3–H4; ΔE = 186 ± 2 kJ/mol, barrier 204 ± 2 kJ/mol

OP(O)([CH3:1])=[O:2] → OP(O)(=[CH2:1])[OH:2] ([1,3] hydrogen shift): broken C1–H3; formed O2–H3; ΔE = 181 ± 2 kJ/mol, barrier 283 ± 2 kJ/mol

O=[P:2](O)([CH3:1])[OH:3] → O=[P:2](O)=[O:3].[CH4:1] (loss of methane): broken C1–P2, O3–H4; formed C1–H4; ΔE = 172 ± 2 kJ/mol, barrier 288 ± 2 kJ/mol

O=[P:2](O)([CH3:1])[OH:3] → [O-][P+:2](O)=[CH2:1].[OH2:3] (loss of water): broken C1–H4, P2–O3; formed O3–H4; ΔE = 289 ± 1 kJ/mol, barrier 323 ± 2 kJ/mol